Isomers by computed energy, kJ/mol (electronic energies, gas phase; best shapes found; machine-learned potential)

| isomer | energy |
|---|---|
| CC#CC1=NCC1=O | 0 |
| C=NC(=C=O)C#CC | 11 ± 2 |
| CC=C=C1N=CC1=O | 28 ± 2 |
| C=C=C=C1NCC1=O | 51 ± 2 |
| CC1=C=C=NCC1=O | 89 ± 2 |
| O=C1CN=C1C1=CC1 | 91 ± 2 |
| CC#CC1=C(O)C=N1 | 172 ± 2 |
| CC#CC1=N[C@@H]2O[C@H]12 | 174 ± 2 |

| isomer | energy |
|---|---|
| ClC1=NSCC1 | 0 |
| C/C=C(/Cl)N=S | 169 ± 9 |
| C=CC(Cl)N=S | 179 ± 9 |
| ClC1=CC[SH+][N-]1 | 180 ± 2 |

| isomer | energy |
|---|---|
| CC[C@@H]1SCC[C@H]1N | 0 |
| CCS/C(=C/N)CC | 58 ± 2 |
| CCSC(C=N)CC | 60 ± 2 |

| isomer | energy |
|---|---|
| C=CC(N)CC=O | 0 |
| C=COC/C=C/N | 55 ± 2 |
| N[C@@H]1C[C@H]2OC[C@@H]12 | 104 ± 2 |

| isomer | energy |
|---|---|
| CC1(C)CSNC1(C)C | 0 |
| CC(C)=NSCC(C)C | 23 ± 3 |
| CC(C)(N)C(C)(C)C=S | 34 ± 3 |

| isomer | energy |
|---|---|
| O=CCC(/C=C/Br)CC(=O)O | 0 |
| C=COC(Br)/C=C\CC(=O)O | 79 ± 3 |
| C/C=[O+]\[C-](Br)/C=C\CC(=O)O | 242 ± 3 |